Easiest reactions found, calculated (gas phase, electronic energies; reactants and products apart; closed-shell steps only; machine-learned potential)

CO/C=C(/Br)C(C)S
→ COC[C@@]1(Br)S[C@H]1C: barrier 64.2 ± 2.1 kcal/mol, energy change -1.1 ± 0.6 kcal/mol
→ Br.COC=C=C(C)S: barrier 72.7 ± 0.6 kcal/mol, energy change 28.5 ± 0.6 kcal/mol  (loss of hydrogen bromide)
→ C[C@@H](S)[C@](C)(Br)C=O: barrier 77.3 ± 0.6 kcal/mol, energy change -21.2 ± 0.6 kcal/mol  ([1,3] shift of a group)
→ CO/C(=C/Br)C(C)S: barrier 85.5 ± 0.6 kcal/mol, energy change -1.7 ± 0.6 kcal/mol
[NH2+]=CS
→ [NH3+]C=S: barrier 51.7 ± 0.3 kcal/mol, energy change 17.5 ± 0.2 kcal/mol  ([1,3] hydrogen shift)
→ N=C[SH2+]: barrier 57.2 ± 0.2 kcal/mol, energy change 41.8 ± 0.2 kcal/mol  ([1,3] hydrogen shift)
C#C[C@@H]1CN1[C@@H](C)CC
→ C=C=CC/N=C(\C)CC: barrier 37.0 ± 0.6 kcal/mol, energy change -17.9 ± 0.6 kcal/mol
→ C#CCC/N=C(\C)CC: barrier 61.3 ± 2.1 kcal/mol, energy change -17.9 ± 0.6 kcal/mol
CCN(C)CC(C)C(C)=O
→ C=C.CNCC(C)C(C)=O: barrier 66.8 ± 0.7 kcal/mol, energy change 21.3 ± 0.7 kcal/mol  (loss of ethylene)
→ C=C=O.CCCN(C)CC: barrier 90.7 ± 0.7 kcal/mol, energy change 29.6 ± 0.7 kcal/mol  (loss of ketene)
O=C(N[SiH3])NC1CN(O)C1
→ O/C(=N/C1CN(O)C1)N[SiH3]: barrier 49.3 ± 0.7 kcal/mol, energy change 18.2 ± 0.7 kcal/mol  ([1,3] hydrogen shift)
→ C=CNC(=O)N[SiH3].C=NO: barrier 52.6 ± 2.1 kcal/mol, energy change 5.9 ± 0.7 kcal/mol  (retro-[2+2] cycloaddition)
→ NC1CN(O)C1.O=C=N[SiH3]: barrier 54.2 ± 0.7 kcal/mol, energy change 16.0 ± 0.7 kcal/mol
→ N[SiH3].O=C=NC1CN(O)C1: barrier 57.9 ± 0.7 kcal/mol, energy change 25.4 ± 0.7 kcal/mol
→ CC(/C=N/O)NC(=O)N[SiH3]: barrier 64.1 ± 2.1 kcal/mol, energy change -19.2 ± 0.7 kcal/mol
→ O.O=C(N[SiH3])NC1C=NC1: barrier 64.4 ± 0.7 kcal/mol, energy change -18.0 ± 0.7 kcal/mol  (loss of water)
→ CN(O)C/C=N/C(=O)N[SiH3]: barrier 88.9 ± 0.8 kcal/mol, energy change 0.0 ± 0.7 kcal/mol
→ CC(CN=O)NC(=O)N[SiH3]: barrier 95.0 ± 0.7 kcal/mol, energy change -4.8 ± 0.7 kcal/mol
C=CC(=O)/C(OF)=C1\OS1
→ C=CC(=O)C(=O)C(=O)SF: barrier 7.6 ± 0.7 kcal/mol, energy change -112.1 ± 0.7 kcal/mol
C/C=C1\CN(C)CN1
→ C=N/C(=C/C)CNC: barrier 59.1 ± 0.6 kcal/mol, energy change 11.9 ± 0.6 kcal/mol
→ C[C@@H]1[C@H]2CN(C)CN12: barrier 71.4 ± 0.6 kcal/mol, energy change 13.3 ± 0.6 kcal/mol
→ C=CC(=C)NCNC: barrier 77.0 ± 0.6 kcal/mol, energy change 8.9 ± 0.6 kcal/mol
→ C/C=C1\[CH-]N(C)C[NH2+]1: barrier 86.0 ± 0.6 kcal/mol, energy change 58.9 ± 0.6 kcal/mol  (hydrogen shift)
→ C=NCC(=N)C(C)C: barrier 93.6 ± 2.1 kcal/mol, energy change -0.6 ± 0.6 kcal/mol
C/C(N)=C(\OC(=O)F)C(=O)F
→ CC(=N)C(OC(=O)F)C(=O)F: barrier 61.2 ± 0.8 kcal/mol, energy change 9.1 ± 0.8 kcal/mol  ([1,3] hydrogen shift)
→ C[C@@]1(N)O[C@@]2(F)O[C@]21C(=O)F: barrier 62.6 ± 0.8 kcal/mol, energy change 57.0 ± 0.8 kcal/mol
→ C=C(N)C(=O)C(=O)F.O=CF: barrier 75.3 ± 0.9 kcal/mol, energy change 31.1 ± 0.8 kcal/mol
→ C=C([NH3+])/C(OC(=O)F)=C(/[O-])F: barrier 79.6 ± 0.8 kcal/mol, energy change 46.8 ± 0.8 kcal/mol  ([1,3] hydrogen shift)
CN1C=C1CO.NC#CO
→ CN1[C@@H](CO)[C@@H]1C(N)=C=O: barrier 4.6 ± 0.7 kcal/mol, energy change -93.2 ± 0.7 kcal/mol  (addition)
→ CN1CC1(CO)C(O)=C=N: barrier 12.9 ± 0.7 kcal/mol, energy change -79.3 ± 0.7 kcal/mol  (addition)
→ CN1C=C1CO/C(O)=C/N: barrier 39.8 ± 0.7 kcal/mol, energy change -46.0 ± 0.7 kcal/mol  (addition)
COCCC1C=N1
→ [C-]#[N+]CCCOC: barrier 41.7 ± 0.5 kcal/mol, energy change -23.0 ± 0.5 kcal/mol
→ COCCCC#N: barrier 44.2 ± 2.1 kcal/mol, energy change -45.7 ± 0.5 kcal/mol
CCSC1(OO)CO1
→ CCSC(=O)OCO: barrier 36.5 ± 2.1 kcal/mol, energy change -99.1 ± 0.6 kcal/mol
→ CCSO.O=C1CO1: barrier 49.6 ± 2.1 kcal/mol, energy change -39.6 ± 0.6 kcal/mol
→ CCSCC(=O)OO: barrier 51.9 ± 0.6 kcal/mol, energy change -40.6 ± 0.6 kcal/mol
→ CCSC(=O)COO: barrier 56.9 ± 0.6 kcal/mol, energy change -31.1 ± 0.6 kcal/mol
→ CCOCC(=S)OO: barrier 72.8 ± 0.6 kcal/mol, energy change -15.6 ± 0.6 kcal/mol
CC1(C#N)CCC1
→ C=CC(C)(C)C#N: barrier 80.1 ± 2.1 kcal/mol, energy change -2.8 ± 0.5 kcal/mol
→ C=C1CCC1.[C-]#[NH+]: barrier 89.8 ± 0.5 kcal/mol, energy change 49.1 ± 0.5 kcal/mol
→ C[C@@]12CC[C@@H]1C2=N: barrier 110.2 ± 0.5 kcal/mol, energy change 38.2 ± 0.5 kcal/mol
→ N=C1CC12CCC2: barrier 115.4 ± 0.5 kcal/mol, energy change 42.1 ± 0.5 kcal/mol